Substitution at carbon, calculated barrier and reaction energy (gas phase, electronic energies; relative to the pair in contact; products in contact; closed-shell steps only; ±0.8 kcal/mol)

(barrier, reaction energy; kcal/mol)
C=[N+]([O-])[O-].CCOC(=O)OC | C=[N+]([O-])OCC.COC(=O)[O-] | 56.0 | -7.4
C=[N+]([O-])[O-].CCOC(=O)OC | CCOC(=O)[O-].CC[N+](=O)[O-] | 18.1 | -37.3
C=[N+]([O-])[O-].CCOC(=O)OC | CCC[N+](=O)[O-].COC(=O)[O-] | 46.0 | -36.1
C=[N+]([O-])[O-].CCOC(=O)OC | C=[N+]([O-])OC.CCOC(=O)[O-] | 18.7 | -2.6